Loss of formic acid, calculated (gas phase, no zero-point energy; products apart; closed-shell steps only; ±0.02 eV)

reaction energy, barrier in eV
- COC(O)O[SiH2]S → CO[SiH2]S.O=CO: 0.09, 1.00
- OC(O)C1=NOCC1 → O=CO.[C]1CCON1: 1.60, 1.90
- C/C(S)=C/COCO → C=CC(C)S.O=CO: -0.39, 1.99
- OC(O)C1=NOCC1 → C1=NOCC1.O=CO: 0.12, 3.28